Loss of methanol, calculated barrier and reaction energy (gas phase, electronic energies; products apart; closed-shell steps only; ±0.6 kcal/mol)

(barrier, reaction energy; kcal/mol)
- COC(C)(C[SiH3])C(C)=S → C=C(C[SiH3])C(C)=S.CO: 63.5, 13.7
- COC1(CSC(C)C)CN1 → CC(C)SCC1=NC1.CO: 62.6, 23.8
- CP(CO)C(N)Cl → C=PC(N)Cl.CO: 94.6, 37.1
- COC(N)(S)/C=C/N → CO.N=C(S)/C=C/N: 47.1, 7.6
- CO[C@]1(S)SSNC[C@@H]1C → CC1CNSSC1=S.CO: 45.6, 15.4
- CNC(F)(OC)OCN → C/N=C(\F)OCN.CO: 59.3, 15.4